Calculated start, saddle point and product (gas phase, no zero-point energy; ±0.6 kcal/mol)

N[C@H]1CO[C@H]1ONCS → N[C@H]1CO[C@H]1O[NH2+]C[S-] ([1,3] hydrogen shift)

Start (Å)
N 0.70 0.08 -1.83
C -0.07 1.20 -1.34
C -1.57 0.98 -1.15
O -1.52 1.57 0.17
C -0.10 1.62 0.15
O 0.50 0.80 1.11
N -0.02 -0.55 0.98
C 0.97 -1.38 1.64
S 0.30 -3.03 1.90
H 0.66 -0.67 -1.15
H 1.66 0.34 -1.97
H 0.13 2.06 -1.97
H -2.25 1.53 -1.81
H -1.86 -0.07 -1.10
H 0.29 2.61 0.40
H -0.86 -0.55 1.56
H 1.24 -1.01 2.63
H 1.87 -1.42 1.03
H 0.14 -3.32 0.60

Saddle point (Å), 34.5 kcal/mol above the start
N 0.74 -0.33 -1.87
C -0.07 0.80 -1.53
C -1.55 0.54 -1.19
O -1.44 1.42 -0.03
C -0.04 1.54 -0.16
O 0.65 0.95 0.92
N 0.07 -0.32 1.25
C 0.94 -1.15 2.13
S 0.34 -2.74 1.52
H 0.80 -1.03 -1.14
H 1.68 -0.06 -2.13
H 0.02 1.54 -2.32
H -2.29 0.91 -1.89
H -1.77 -0.48 -0.89
H 0.32 2.56 -0.15
H -0.82 -0.12 1.70
H 0.76 -0.94 3.18
H 1.97 -0.93 1.86
H -0.10 -1.36 0.59

Product (Å), 26.1 kcal/mol from the start
N 0.83 -0.58 -1.43
C 0.06 0.62 -1.44
C -1.46 0.41 -1.46
O -1.62 1.21 -0.25
C -0.24 1.51 -0.19
O 0.31 1.24 1.10
N -0.05 -0.06 1.54
C 1.08 -1.07 1.73
S 0.29 -2.62 1.42
H 0.53 -1.31 -0.78
H 1.82 -0.43 -1.36
H 0.41 1.26 -2.25
H -2.00 0.84 -2.29
H -1.77 -0.63 -1.29
H -0.02 2.57 -0.30
H -0.56 0.05 2.42
H 1.46 -0.92 2.74
H 1.84 -0.76 1.01
H -0.71 -0.53 0.90

Bond lengths, start to saddle to product (Å; atoms in order): S9–H19 1.34, 1.72, 2.38; N7–H19 2.80, 1.24, 1.03


O=NC1CCC1=C=CS → SC1C#CCC/C=N/O1 ([3,3] sigmatropic shift)

Start (Å)
O 1.30 -2.39 -0.92
N 0.59 -1.92 -0.06
C 1.07 -0.61 0.44
C 0.64 -0.30 1.89
C -0.01 1.03 1.41
C 0.15 0.52 -0.01
C -0.40 0.78 -1.16
C -0.96 1.01 -2.32
S -2.46 0.28 -2.89
H 2.12 -0.48 0.20
H -0.10 -1.02 2.23
H 1.44 -0.23 2.62
H -1.02 1.24 1.74
H 0.62 1.90 1.61
H -0.53 1.70 -3.03
H -2.62 -0.55 -1.86

Saddle point (Å), 25.4 kcal/mol above the start
O 0.67 -1.28 -1.59
N 0.35 -1.45 -0.34
C 0.99 -0.57 0.43
C 0.55 -0.30 1.85
C -0.00 1.12 1.59
C -0.17 0.97 0.12
C -0.49 1.00 -1.09
C -0.53 0.29 -2.25
S -1.96 -0.53 -2.80
H 1.90 -0.11 0.05
H -0.25 -0.99 2.11
H 1.34 -0.34 2.59
H -0.93 1.37 2.10
H 0.74 1.89 1.80
H 0.15 0.53 -3.06
H -2.53 -0.63 -1.60

Product (Å), -1.0 kcal/mol from the start
O 0.67 -1.00 -1.71
N 0.27 -1.32 -0.36
C 1.03 -0.68 0.44
C 0.46 -0.27 1.76
C -0.03 1.21 1.51
C -0.42 1.32 0.09
C -0.47 0.98 -1.07
C -0.28 -0.01 -2.15
S -1.86 -0.72 -2.69
H 1.91 -0.16 0.07
H -0.39 -0.90 1.99
H 1.17 -0.29 2.58
H -0.85 1.45 2.19
H 0.78 1.90 1.72
H 0.16 0.41 -3.04
H -2.31 -0.97 -1.45

Bond lengths, start to saddle to product (Å; atoms in order): C3–C6 1.53, 1.95, 2.49; O1–C8 4.32, 2.08, 1.44